Computed reactions, easiest found (gas phase, no zero-point energy; reactants and products apart; closed-shell steps only; machine-learned potential)

C#N.CC(=O)C1C=CCC1
* CC(=O)C1=CC(C=N)CC1, energy change -52 ± 3 kJ/mol, activation energy 150 ± 3 kJ/mol
* C/C(OC=N)=C1/C=CCC1, energy change -11 ± 3 kJ/mol, activation energy 153 ± 3 kJ/mol
* CC(=O)[C@@H]1CC=C[C@@H]1C=N, energy change -40 ± 3 kJ/mol, activation energy 160 ± 3 kJ/mol
* C=NC1C=C(C(C)=O)CC1, energy change -25 ± 3 kJ/mol, activation energy 176 ± 3 kJ/mol
* C=N[C@@H]1C=CC[C@@H]1C(C)=O, energy change -6 ± 3 kJ/mol, activation energy 197 ± 3 kJ/mol

O=CC1C=CCC1.Oc1ccccc1
* O=C[C@@H]1CC[C@@H]([C@H]2C=CC=CC2=O)C1, energy change -18 ± 2 kJ/mol, activation energy 138 ± 2 kJ/mol
* O=C[C@@H]1CC[C@H]([C@@H]2C=CC=CC2=O)C1, energy change -20 ± 2 kJ/mol, activation energy 138 ± 2 kJ/mol

CC[C@@](N)(F)O[C@@H](C)N=O
* CCC(=N)OC(C)N=O.F, energy change 40 ± 3 kJ/mol, activation energy 164 ± 3 kJ/mol
* CC(O)N=O.CCC(=N)F, energy change 59 ± 3 kJ/mol, activation energy 236 ± 3 kJ/mol
* CCC(N)(F)O/C(C)=N/O, energy change -76 ± 3 kJ/mol, activation energy 276 ± 3 kJ/mol
* CC.CC(N=O)OC(=N)F, energy change 74 ± 3 kJ/mol, activation energy 427 ± 3 kJ/mol

CO.CP(C)C1C=CCC1
* CO[C@@H]1CC[C@@H](P(C)C)C1, energy change -68 ± 3 kJ/mol, activation energy 238 ± 3 kJ/mol
* CP(C)[C@@H]1CC[C@H](CO)C1, energy change -101 ± 3 kJ/mol, activation energy 261 ± 9 kJ/mol
* CP(C)[C@@H]1CC[C@@H](CO)C1, energy change -101 ± 3 kJ/mol, activation energy 270 ± 9 kJ/mol
* C.COP(C)C1C=CCC1, energy change -47 ± 3 kJ/mol, activation energy 290 ± 3 kJ/mol

C#CCC1C=CCC1.P
* C#CC[C@@H]1CC[C@H](P)C1, energy change -95 ± 3 kJ/mol, activation energy 202 ± 3 kJ/mol
* C=C(P)CC1C=CCC1, energy change -150 ± 3 kJ/mol, activation energy 207 ± 3 kJ/mol

O/C=C(\F)Cl.SC1=NS1
* O[C@@H]([C@H](F)Cl)N1SC1=S, energy change -127 ± 3 kJ/mol, activation energy 84 ± 3 kJ/mol
* OCC(F)(Cl)N1SC1=S, energy change -130 ± 3 kJ/mol, activation energy 109 ± 3 kJ/mol
* O=C[C@@](F)(Cl)N1S[C@@H]1S, energy change -120 ± 3 kJ/mol, activation energy 133 ± 3 kJ/mol

CC(=N)/C=C(/C)C=O
* CC1=CC(C)C(=O)N1, energy change -124 ± 2 kJ/mol, activation energy 98 ± 2 kJ/mol
* CC(=C=O)/C=C(/C)N, energy change 10 ± 2 kJ/mol, activation energy 149 ± 2 kJ/mol
* CC1=CC(C)=NC1O, energy change -42 ± 2 kJ/mol, activation energy 155 ± 3 kJ/mol
* C=C1C=C(C)C(O)N1, energy change -31 ± 2 kJ/mol, activation energy 214 ± 2 kJ/mol

B/C(C)=C(\S)OCO
* BC(C)C(=O)S.C=O, energy change 17 ± 2 kJ/mol, activation energy 121 ± 2 kJ/mol
* BC(C)C(=S)OCO, energy change -33 ± 2 kJ/mol, activation energy 141 ± 2 kJ/mol
* BC(C)=C=S.OCO, energy change 33 ± 2 kJ/mol, activation energy 166 ± 2 kJ/mol
* B/C(C)=C(/O)S.C=O, energy change 42 ± 2 kJ/mol, activation energy 195 ± 2 kJ/mol
* BC(C)(CO)C(=O)S, energy change -62 ± 2 kJ/mol, activation energy 219 ± 2 kJ/mol

C/C=C/C(C)Br.C=C(CCl)NC
* C/N=C(\CCl)C[C@@H](C)C[C@H](C)Br, energy change -100 ± 4 kJ/mol, activation energy 125 ± 4 kJ/mol
* CC[C@@H](C/C(CCl)=N/C)[C@@H](C)Br, energy change -91 ± 4 kJ/mol, activation energy 142 ± 4 kJ/mol
* CC[C@@H](C/C(CCl)=N/C)[C@H](C)Br, energy change -87 ± 4 kJ/mol, activation energy 150 ± 4 kJ/mol
* C=C[C@@H]([C@H](C)Br)[C@@](C)(CCl)NC, energy change -57 ± 4 kJ/mol, activation energy 178 ± 4 kJ/mol

OB(O)C1C=CCC1.[SiH4]
* OB(O)[C@@H]1CC[C@@H]([SiH3])C1, energy change -106 ± 3 kJ/mol, activation energy 222 ± 3 kJ/mol
* OB(O)[C@@H]1CCC[C@H]1[SiH3], energy change -110 ± 3 kJ/mol, activation energy 225 ± 3 kJ/mol
* C1=CCCC1.OB(O)[SiH3], energy change 25 ± 3 kJ/mol, activation energy 241 ± 3 kJ/mol
* OB(O)C1C=C([SiH3])CC1.[H][H], energy change 10 ± 3 kJ/mol, activation energy 313 ± 3 kJ/mol
* OB(O)[C@@H]1C=C[C@H]([SiH3])C1.[H][H], energy change 15 ± 3 kJ/mol, activation energy 330 ± 3 kJ/mol

CC1(O)ON=C1C(F)=S
* C/C(O)=C(\N=O)C(F)=S, energy change -9 ± 3 kJ/mol, activation energy 79 ± 3 kJ/mol
* CC1(O)SC(F)=C1N=O, energy change 64 ± 3 kJ/mol, activation energy 105 ± 3 kJ/mol
* CC(=O)O.N#CC(F)=S, energy change -191 ± 3 kJ/mol, activation energy 171 ± 3 kJ/mol
* CC(=O)C(N=O)C(F)=S, energy change 28 ± 3 kJ/mol, activation energy 215 ± 3 kJ/mol

CP(C)C1C=CCC1.O
* CP(C)[C@@H]1CCC[C@@H]1O, energy change -47 ± 3 kJ/mol, activation energy 230 ± 3 kJ/mol
* CP(C)[C@@H]1CC[C@@H](O)C1, energy change -44 ± 3 kJ/mol, activation energy 239 ± 3 kJ/mol
* CCC(/C=C\O)P(C)C, energy change 3 ± 3 kJ/mol, activation energy 439 ± 3 kJ/mol